Computed reactions and their energies (gas phase, no zero-point energy; products apart; closed-shell steps only)

CCN(OP)C(C)=O
→ CC[NH+](O[PH-])C(C)=O: ΔE 2.04 ± 0.02 eV  ([1,3] hydrogen shift)
→ C/C(O)=N\OP.C=C: ΔE 1.16 ± 0.02 eV  (loss of ethylene)
→ C=C(O)N(CC)OP: ΔE 0.98 ± 0.02 eV  ([1,3] hydrogen shift)
→ CC=O.CCN1OP1: ΔE 1.33 ± 0.02 eV  (loss of acetaldehyde)

CCN(C)C(F)=C=CNC
→ CCN(C)C#C/C=N/C.F: ΔE 0.50 ± 0.03 eV  (loss of hydrogen fluoride)
→ CCN(C)/C(F)=C/C=N/C: ΔE -1.03 ± 0.03 eV  ([1,3] hydrogen shift)
→ C/N=C(F)\C=C/NC.C=C: ΔE -0.28 ± 0.03 eV  (loss of ethylene)
→ C/N=C(F)\C=C\NC.C=C: ΔE -0.33 ± 0.03 eV  (loss of ethylene)
→ CCC(=C/NC)/C(F)=N/C: ΔE -1.65 ± 0.03 eV  ([1,3] shift of a group)
→ CCN(C)/C(F)=C(\C)C=N: ΔE -1.15 ± 0.03 eV  ([1,3] shift of a group)
→ C=C.CNC=C=C(F)NC: ΔE 0.99 ± 0.03 eV  (loss of ethylene)

C/C(F)=C(\F)[C@@H]1C[C@H]1C
→ C[C@H]1C=C(F)[C@](C)(F)C1: ΔE -1.16 ± 0.03 eV  ([1,3] shift of a group)
→ C=C=C(F)[C@@H]1C[C@H]1C.F: ΔE 1.20 ± 0.03 eV  (loss of hydrogen fluoride)
→ CC(F)=C=CCC(C)F: ΔE 0.19 ± 0.03 eV

O=NC1=C([SiH3])C1=O
→ O=NC#C[SiH3].[C-]#[O+]: ΔE -0.43 ± 0.09 eV  (retro-[2+1] cycloaddition)
→ O=C1C(=[SiH2])/C1=N\O: ΔE 0.00 ± 0.09 eV  ([1,5] hydrogen shift)
→ O=NC1=C(O)C1=[SiH2]: ΔE 1.27 ± 0.09 eV  ([1,5] hydrogen shift)